[R]C(Br)CC (loss of hydrogen bromide): calculated barriers for 5 substituents R (gas phase, no zero-point energy; products apart; closed-shell steps only; lowest routes found; from a machine-learned potential, ±1.9 kJ/mol)

R = tert-butyl: CCC(Br)C(C)(C)C → Br.CC(C)(C)C1CC1

| R | barrier (kJ/mol) | reaction energy (kJ/mol) |
|---|---|---|
| tert-butyl | 286 | +120 |
| chloro | 288 | +115 |
| H | 305 | +120 |
| methoxy | 228 | +141 |
| dihydroxyboryl | 249 | +117 |